Loss of fluoromethane: 7 computed examples (gas phase, no zero-point energy; products apart; closed-shell steps only)

(barrier, reaction energy; kJ/mol)
C/C=C1/NCSC1CF | C=CC1=CSCN1.CF | 329 ± 3 | 97 ± 3
C=C(N)C(C)CF | C=CC(=C)N.CF | 354 ± 9 | 104 ± 2
CP(C)CCCF | C=CP(C)C.CF | 392 ± 2 | 112 ± 2
CC(C)CCF | C=C(C)C.CF | 393 ± 2 | 100 ± 2
FCCCF | C=CF.CF | 407 ± 8 | 114 ± 1
COCCF | C=[O+][CH2-].CF | 407 ± 2 | 312 ± 2
CCC(F)F | C=CF.CF | 480 ± 2 | 157 ± 2